Isomers, calculated energies in kcal/mol (electronic energies, gas phase; best shapes found; from a machine-learned potential)

isomer,energy
C=c1cc(C#N)oc1=C(C)C,0.0
C=C(C)C#CCCC(=O)C#N,23.3 ± 0.8
C=C=C(OC(=C)C#N)C(=C)C,40.4 ± 0.8

isomer,energy
CC1=C[C@H](F)S[C@@H]1C,0.0
C[C@H]1S[C@@]1(C)/C=C\F,19.4 ± 0.6
C[C@H]1S[C@]1(C)/C=C\F,19.4 ± 0.6
C/C=C(C)\C(S)=C/F,21.6 ± 0.6
CC(=C=CF)C(C)S,37.1 ± 0.6

isomer,energy
CC(=N)C1=NCCC(=O)O1,0.0
CC1=C2OC(=O)CCN2N1,51.3 ± 0.7
CCC(=O)OC1=NN=C1C,69.4 ± 0.7
CC1=C(O)N(CC=C=O)N1,76.6 ± 0.7

isomer,energy
C=C1CO[C@H](S)[C@H]1O,0.0
C[C@]1(C=O)CO[C@@H]1S,7.0 ± 0.6
OC[C@]1(C=S)C[C@@H]1O,11.8 ± 0.6
O[C@H]1C[C@@]12CO[C@@H]2S,26.7 ± 0.6

isomer,energy
O=CCC1(F)N=CCS1,0.0
F[C@]12CCO[C@H](C=N1)S2,8.5 ± 0.7
O=CC/C(F)=N\CC=S,20.1 ± 0.7
FC12CCON1C=CS2,38.0 ± 0.7

isomer,energy
CNCC[C@]1(F)CCC[C@@H]1Cl,0.0
C=C(Cl)C(F)(CC)CCNC,18.1 ± 0.8
CCC1(F)CC[NH+](C)C[C-]1Cl,57.8 ± 0.8

isomer,energy
C/C(F)=C(/C)C12N=S1O2,0.0
C/C(F)=C(/C)C(=O)N=S,0.7 ± 2.1
C=C(F)/C(C)=C(\O)N=S,3.7 ± 2.1
CC1(F)C2(C)C3([O-])[N+]#S132,8.1 ± 2.1
C=C(F)C1(C)C(=O)N1S,12.2 ± 2.1

isomer,energy
C=C(N=O)C(C)NC=O,0.0
C=C(C=O)C(C)NN=O,6.4 ± 0.6
C=C1[C@H](C)N[C@@H]1ON=O,36.9 ± 0.6
C[C@@H]1N2[C@H](ON=O)[C@]12C,50.0 ± 0.6

isomer,energy
CNC1=CCC(O)CCN1,0.0
CCN/C(=C\CC=O)NC,8.8 ± 0.7
C/C=C(/NC)NCCC=O,9.0 ± 0.7
CN[C@H]1NCC[C@H]2C[C@@H]1O2,15.4 ± 0.7
C[N-]C1=CCC(O)CC[NH2+]1,35.6 ± 0.7

isomer,energy
CC(C)=CC(N)=O,0.0
CC1(C)CC(=O)N1,5.9 ± 0.5
CC(=O)/C=C(\C)N,8.6 ± 0.5
CC(C)(N)C=C=O,23.3 ± 0.5
CC1(C)C=C(O)N1,37.7 ± 0.5
CC(C)([NH3+])C#C[O-],65.9 ± 0.5